Easiest reactions found, calculated (gas phase, no zero-point energy; relative to separate molecules; products apart, ions in contact; closed-shell steps only; from a machine-learned potential)

C1S[C@H]2P[C@@H]12.CC(C)(C)BN
→ CC(C)(C)B(N)PC1[CH-][SH+]C1: ΔE 122 ± 3 kJ/mol, barrier 160 ± 3 kJ/mol
→ [CH2-]C1PC1[SH+]B(N)C(C)(C)C: ΔE 145 ± 3 kJ/mol, barrier 191 ± 3 kJ/mol
→ CC(C)(C)BNPC1CCS1: ΔE -121 ± 3 kJ/mol, barrier 264 ± 3 kJ/mol

CC1/C(=N/O)C=CC1(Br)Br
→ Br.CC1=C(Br)C=C/C1=N\O: ΔE 59 ± 3 kJ/mol, barrier 175 ± 9 kJ/mol
→ CC1/C(=[NH+]/[O-])C=CC1(Br)Br: ΔE 49 ± 3 kJ/mol, barrier 238 ± 3 kJ/mol
→ CC1C(N=O)=CCC1(Br)Br: ΔE 76 ± 9 kJ/mol, barrier 372 ± 3 kJ/mol

CS[C]C1=CC1.OCC1=NCC1
→ C[S+]=C=C1CC1.OCC1=CC[N-]1: ΔE 54 ± 9 kJ/mol, barrier 108 ± 9 kJ/mol

BC[C@H](C)[C@]1(C)CN1
→ BCC(C)C1=NC1.C: ΔE 100 ± 2 kJ/mol, barrier 411 ± 9 kJ/mol

C[BH2-][NH+]=C=NCCOC
→ C=COC.C[BH2-][NH2+]C#N: ΔE 72 ± 3 kJ/mol, barrier 222 ± 3 kJ/mol
→ C.CBNC1=NCCO1: ΔE -223 ± 3 kJ/mol, barrier 240 ± 3 kJ/mol
→ CBN/C=N/CCOC: ΔE -188 ± 3 kJ/mol, barrier 273 ± 3 kJ/mol

C1=CCN=CC1.OP1CCCN1
→ OP1CCCN1C1CC=CCN1: ΔE -64 ± 4 kJ/mol, barrier 199 ± 4 kJ/mol
→ OP1CCCN1C1CCC=NC1: ΔE -78 ± 4 kJ/mol, barrier 252 ± 4 kJ/mol
→ OP1CCCN1C1CC=NCC1: ΔE -75 ± 4 kJ/mol, barrier 267 ± 4 kJ/mol
→ OP1C[C@H]([C@H]2CCC=NC2)CN1: ΔE -98 ± 4 kJ/mol, barrier 385 ± 4 kJ/mol

N/C=N\C1NCC(=O)CO1
→ N=C/N=C/NCC(=O)CO: ΔE 9 ± 3 kJ/mol, barrier 101 ± 3 kJ/mol

BCC(C)/C=C(/OC)OCN
→ BC/C(C)=C/C(=O)OC.CN: ΔE -46 ± 3 kJ/mol, barrier 210 ± 9 kJ/mol